Computed reactions, easiest found (gas phase, electronic energies; reactants and products apart; from a machine-learned potential)

From N/C=C/N=C\C#CF
  NC1C=NC=C=C1F   barrier 28.1 ± 0.6 kcal/mol, ΔE = -0.2 ± 0.6 kcal/mol
  NC1C=NC=C1[C]F   barrier 32.2 ± 0.6 kcal/mol, ΔE = 8.1 ± 0.6 kcal/mol

* * *

From C#CP[C@@]1(OC)SC[C@@H]1O
  C#C/P=C(/OC)C(O)CS   barrier 49.2 ± 0.7 kcal/mol, ΔE = -1.5 ± 0.7 kcal/mol
  C#CPC(=S)OC.C=CO   barrier 66.2 ± 0.7 kcal/mol, ΔE = 13.9 ± 0.7 kcal/mol
  C=C1O[C@H]2CS[C@]2(OC)P1   barrier 71.7 ± 0.8 kcal/mol, ΔE = -4.1 ± 0.7 kcal/mol
  CO[C@@]12[PH]#CCO[C@H]1CS2   barrier 75.9 ± 2.1 kcal/mol, ΔE = 47.8 ± 0.7 kcal/mol
  C#CPC1(OC)C=CS1.O   barrier 80.7 ± 0.7 kcal/mol, ΔE = 19.0 ± 0.7 kcal/mol
  C#CPC(C=O)(OC)SC   barrier 87.5 ± 0.7 kcal/mol, ΔE = 0.5 ± 0.7 kcal/mol

* * *

From CO/C=C1\CO1.NPC(O)(F)S
  COC[C@@]1(P(N)[C@@](O)(F)S)CO1   barrier 45.5 ± 0.9 kcal/mol, ΔE = -40.3 ± 0.8 kcal/mol